Calculated reaction energies (gas phase, no zero-point energy; products apart; closed-shell steps only; machine-learned potential, ±0.8 kcal/mol)

product, reaction energy (kcal/mol)

CC(=O)CC(N)(C#N)CC(N)=O
C=C(N)O.CC(=O)CC(=N)C#N	+47
CC(=O)CC(N)(C#N)/C=C(\N)O	+24
CC(=O)/C=C(\C#N)CC(N)=O.N	+19
CC(=O)CC(N)(C#N)/C=C(/[NH3+])[O-]	+46
CC(=O)CC(C)(N)C#N.N=C=O	+16
CC(=O)[C@H]1C(=N)[C@@]1(N)CC(N)=O	+35
CC(=O)CC(=N)C#N.CC(N)=O	+23


CC(=O)NC(N)(C#N)CCC#N
CC(=N)O.N#CCCC(=N)C#N	+24
C=C(O)NC(N)(C#N)CCC#N	+24
C=C1NC(N)(CCC#N)C(=N)O1	+14
CC(=O)N1C(=N)C1(N)CCC#N	+34
CC(=O)/N=C(/N)C#N.CCC#N	+18


C[C@](O)(S)[C@H](CO)CC=N
CC(=S)C(CO)CC=N.O	+12
C[C@](O)(S)[C@@H]1CO[C@@H](N)C1	-9
C=C(CC=N)C(C)(O)S.O	+12
C=O.CC(O)(S)CCC=N	+21


C/C=C/C(C)(O)CF
C=C(/C=C/C)CF.O	+13
CC[C@H]1O[C@]1(C)CF	+11
CC=C=C(C)CF.O	+26
C.C/C=C/C(=O)CF	+10